Computed reactions, easiest found (gas phase, no zero-point energy; reactants and products apart; machine-learned potential)

{
 "reactant": "CO[C@@](C)(C=S)[C@](C)(N)S",
 "reactions_kcal_mol": [
  {
   "product": "CC(N)=S.CO/C(C)=C/S",
   "reaction_energy": -0.4,
   "barrier": 26.6,
   "error": 0.7
  },
  {
   "product": "CO[C@@](C)(C=S)[C@](C)([NH3+])[S-]",
   "reaction_energy": 14.9,
   "barrier": 29.8,
   "error": 0.7,
   "type": "[1,3] hydrogen shift"
  },
  {
   "product": "C=C(N)S.CO/C(C)=C\\S",
   "reaction_energy": 17.1,
   "barrier": 33.4,
   "error": 0.7
  }
 ]
}

* * *

{
 "reactant": "CC[C@@]1(C#CN)O[C@@H]1C",
 "reactions_kcal_mol": [
  {
   "product": "C=COC(=C=CN)CC",
   "reaction_energy": -4.2,
   "barrier": 45.3,
   "error": 0.6
  },
  {
   "product": "CCC(C#CN)C(C)=O",
   "reaction_energy": -21.7,
   "barrier": 46.1,
   "error": 2.1
  },
  {
   "product": "CCC1=C=C(N)OC1C",
   "reaction_energy": -12.9,
   "barrier": 47.5,
   "error": 0.7,
   "type": "[1,3] shift of a group"
  },
  {
   "product": "CCC(=C=C=N)C(C)O",
   "reaction_energy": -9.6,
   "barrier": 49.4,
   "error": 0.6
  },
  {
   "product": "C/C=C(\\C#CN)C(C)O",
   "reaction_energy": -12.3,
   "barrier": 53.7,
   "error": 0.6
  },
  {
   "product": "CCC(=O)C(C)C#CN",
   "reaction_energy": -21.8,
   "barrier": 64.3,
   "error": 2.1
  },
  {
   "product": "C[C@H]1O[C@@]12C=C(N)CC2",
   "reaction_energy": -36.4,
   "barrier": 71.8,
   "error": 2.1
  },
  {
   "product": "CC[C@@]1(C=C=N)O[C@@H]1C",
   "reaction_energy": -11.0,
   "barrier": 73.8,
   "error": 0.7
  }
 ]
}

* * *

{
 "reactant": "CC#COPC.CC(C)=CNN",
 "reactions_kcal_mol": [
  {
   "product": "C=C=C(OPC)C(C)(C)CNN",
   "reaction_energy": -27.5,
   "barrier": 27.8,
   "error": 0.9,
   "type": "addition"
  }
 ]
}